Calculated barriers (gas phase, no zero-point energy; relative to separate molecules; closed-shell steps only; from a machine-learned potential)

Start: CCC(C)(C)C#CON
* C=C.CC(C)=C=CON, barrier 2.34 ± 0.03 eV

Start: C1=C2N=NP(C1)CNO2
* O=C1N=NP2CNC1C2, barrier 0.64 ± 0.09 eV
* O=NCP1CC=C=NN1, barrier 1.92 ± 0.03 eV

Start: COCOCCC(C)=O.F
* COCOCCC(C)(O)F, barrier 1.56 ± 0.03 eV
* C.COCOCCC(=O)F, barrier 2.95 ± 0.03 eV
* CC(=O)CCOCO.CF, barrier 3.10 ± 0.03 eV

Start: FC1=C2CCSC12Br
* FC1=C2SCCC12Br, barrier 1.23 ± 0.02 eV
* FC1(Br)C2=C1SCC2, barrier 1.37 ± 0.02 eV
* FC12SCCC1=C2Br, barrier 1.64 ± 0.03 eV
* C=C1C(F)=C1Br.C=S, barrier 2.03 ± 0.03 eV